Computed reactions, easiest found (gas phase, no zero-point energy; relative to separate molecules; from a machine-learned potential, ±0.04 eV)

Reactions of CCP(O)CS.Cc1cnc[nH]1
  CCP(O)CSC1(C)C=NCN1   ΔE = +0.28 eV   Ea = 1.57 eV  (addition)
  CCP(O)CSC1(C)CN=CN1   ΔE = -0.14 eV   Ea = 2.01 eV  (addition)
  CCP(CS)O[C@H]1N=CN[C@@H]1C   ΔE = +0.17 eV   Ea = 2.17 eV  (addition)
  CCP(O)[C@H](S)[C@]1(C)C=NCN1   ΔE = +0.21 eV   Ea = 2.49 eV  (addition)
  CCP(O)[C@H](S)[C@H]1N=C[C@H](C)N1   ΔE = +0.20 eV   Ea = 2.66 eV  (addition)
  C[C@H]1C=N[C@H](CCP(O)CS)N1   ΔE = +0.20 eV   Ea = 3.09 eV  (addition)